Lowest calculated barriers found (gas phase, electronic energies; relative to the pair in contact; products in contact; closed-shell steps only)

C#CC[OH2+].C=O
1. C#CC[OH+]CO; ΔE 2 ± 1 kJ/mol, activation energy 62 ± 1 kJ/mol


C=[N+]([O-])[O-].NC(=O)c1ccc[nH]1
1. C=N[O-].N=C/C=C\C(=O)C(N)=O; ΔE 76 ± 4 kJ/mol, activation energy 375 ± 4 kJ/mol